Addition, calculated barrier and reaction energy (gas phase, no zero-point energy; relative to separate molecules; closed-shell steps only; machine-learned potential)

barrier, reaction energy in kJ/mol
C/N=C/S(C)(=O)=O.CP(C)C → CN(C=S(C)(=O)O)CP(C)C: 349 ± 3, +122 ± 3
C=NCN(C)C.NO → CN(C)CNCON: 178 ± 3, -76 ± 2
C=NCc1ccncc1.c1c[nH]cn1 → C=N/C=C1/C=CN=C[C@H]1[C@@H]1CN=CN1: 191 ± 4, +77 ± 4
N/C(F)=C/C=S.NC1CC1(F)F → N[C@](F)(CC=S)N[C@H]1CC1(F)F: 187 ± 4, -77 ± 4
C=NCC(C)(C)C.c1cc[nH]c1 → CC(C)(C)/C=N/CC1CC=CN1: 169 ± 4, -22 ± 4
BO.C=NCc1ccco1 → C=NCC1(BO)C=CCO1: 140 ± 3, -57 ± 3
C/N=C/[Si](C)(C)C.CS → C[NH+]([CH-][Si](C)(C)C)CS: 221 ± 9, +155 ± 3
C=CC=C.C=NCCC(C)=O → C=CC(C)C/N=C/CC(C)=O: 137 ± 3, -103 ± 3
C=NCC(C)(C)C.c1ccncc1 → CC(C)(C)/C=N/CC1C=CC=NC1: 200 ± 4, +17 ± 4
C/N=C\C(=O)O.CN=[N+]=[N-] → C[NH+](/C=C(\[O-])O)CN=[N+]=[N-]: 169 ± 9, +55 ± 3
C=NC.C=P → C=NCCP: 82 ± 1, -107 ± 1
C/C=N/C.C=CC(=C)C → C=N[C@H](C)[C@@H](C)C(=C)C: 141 ± 3, -75 ± 3
Br.C/N=C/C(F)F → CN(Br)CC(F)F: 281 ± 2, +23 ± 2
C=NCO.C=P → O/C=N/CCP: 70 ± 2, -167 ± 2
C=CC=C.C=NCS → C=CC(C)C/N=C/S: 136 ± 2, -122 ± 2